Calculated reactions, lowest barriers found (gas phase, no zero-point energy; reactants and products apart)

From C=C1OC1SC.CN(C)C1=CC1
1. CS[C@H]1O[C@@]12C[N+](C)(C)[C-]1C[C@H]12; barrier 20.4 ± 0.8 kcal/mol, reaction energy -15.7 ± 0.8 kcal/mol


From C=C=NN(C)/C(S)=N/C
1. C/N=C(\S)N(C)CC#N; barrier 26.5 ± 0.7 kcal/mol, reaction energy -42.4 ± 0.6 kcal/mol
2. C/N=c1\sc(C)nn1C; barrier 32.6 ± 0.6 kcal/mol, reaction energy -47.1 ± 0.6 kcal/mol


From C=CCN(C)C(N)(S)OC
1. C=CC[NH+](C)C(N)([S-])OC; barrier 28.8 ± 0.7 kcal/mol, reaction energy +8.5 ± 0.7 kcal/mol
2. C=CCN(C)C(=S)OC.N; barrier 30.7 ± 0.7 kcal/mol, reaction energy -8.4 ± 0.7 kcal/mol
3. C=CCNC.COC(N)=S; barrier 31.0 ± 0.7 kcal/mol, reaction energy -3.0 ± 0.7 kcal/mol
4. C=CCN(C)C([NH3+])([S-])OC; barrier 35.4 ± 0.7 kcal/mol, reaction energy +18.0 ± 0.7 kcal/mol
5. C=CCN(C)C(=N)S.CO; barrier 45.2 ± 0.7 kcal/mol, reaction energy +8.8 ± 0.7 kcal/mol
6. CO[C@]1(N)S[C@@H](C)CN1C; barrier 56.4 ± 0.7 kcal/mol, reaction energy -21.0 ± 0.7 kcal/mol
7. CO[C@]1(S)N[C@H](C)CN1C; barrier 64.3 ± 0.7 kcal/mol, reaction energy -17.0 ± 0.7 kcal/mol
8. COC1(N)SCCCN1C; barrier 64.6 ± 2.1 kcal/mol, reaction energy -19.9 ± 0.7 kcal/mol